[4+2] cycloaddition: 5 computed examples (electronic energies, gas phase; relative to the pair in contact; machine-learned potential, ±0.9 kcal/mol)

(reaction energy; kcal/mol)
Clc1ccc(C2CO2)cc1.O=[N+]=O>>O=[N+]1O[C@@]2([C@H]3CO3)C=C[C@]1(Cl)C=C2  11.1
C=[NH2+].c1ccc(C2CO2)cc1>>C1=C[C@@]2([C@H]3CO3)C=C[C@@H]1[NH2+]C2  11.5
C=[NH2+].c1ccc(OC2CO2)cc1>>C1=C[C@@]2(O[C@H]3CO3)C=C[C@@H]1[NH2+]C2  16.7
C=[NH2+].Nc1ccc(C2CO2)cc1>>NC1=C[C@H]2C[NH2+][C@@H]1C=C2[C@@H]1CO1  17.4
C=[NH2+].Nc1ccc(C2CO2)cc1>>N[C@@]12C=C[C@@]([C@H]3CO3)(C=C1)[NH2+]C2  23.8